Calculated reactions, lowest barriers found (electronic energies, gas phase; reactants and products apart; from a machine-learned potential)

Start: NC1(C=C=C=O)CC1

| product | barrier (eV) | reaction energy (eV) |
|---|---|---|
| NC1=CC(=C=O)CC1 | 1.45 ± 0.09 | -1.67 ± 0.02 |
| N[C@@]12CC[C@@H]1C2=C=O | 1.59 ± 0.02 | 0.17 ± 0.03 |
| C=C/C(N)=C\C=C=O | 2.27 ± 0.02 | -1.09 ± 0.03 |
| O=C=CC1NC12CC2 | 2.76 ± 0.03 | 0.36 ± 0.02 |
| OC#CC1NC12CC2 | 3.26 ± 0.03 | 1.70 ± 0.03 |
| C#CC=O.NC1=CC1 | 3.43 ± 0.02 | 2.31 ± 0.02 |
| C=C=C=O.N=C1CC1 | 4.33 ± 0.09 | 1.70 ± 0.02 |

Start: CS.O=C=CCCl

| product | barrier (eV) | reaction energy (eV) |
|---|---|---|
| CSC(=O)CCCl | 1.29 ± 0.02 | -1.60 ± 0.02 |
| O=C(CS)CCCl | 2.57 ± 0.02 | -1.27 ± 0.02 |

Start: BC.O=C=CO

| product | barrier (eV) | reaction energy (eV) |
|---|---|---|
| CBO/C=C\O | 0.05 ± 0.02 | -3.22 ± 0.02 |
| BO/C(C)=C\O | 0.59 ± 0.02 | -2.84 ± 0.02 |

Start: C#CC=C=O.C=P

| product | barrier (eV) | reaction energy (eV) |
|---|---|---|
| O=C1C=C=CPC1 | 0.57 ± 0.02 | -1.52 ± 0.02 |
| O=C1C=C=CCP1 | 0.67 ± 0.02 | -1.33 ± 0.02 |
| C#CC(C=O)P=C | 1.11 ± 0.02 | -1.09 ± 0.02 |
| C#CC#COPC | 1.21 ± 0.02 | -0.37 ± 0.02 |
| C#CC#COCP | 1.67 ± 0.02 | 0.58 ± 0.02 |

Start: C=C=C=CN=C.CC1=C(N)C1O

| product | barrier (eV) | reaction energy (eV) |
|---|---|---|
| C=C=C1C=NC[C@@]2(C)[C@H](O)[C@@]12N | 0.38 ± 0.04 | -3.24 ± 0.04 |
| C=N[C@@H]1C#CC[C@@]2(C)[C@H](O)[C@@]12N | 0.97 ± 0.04 | -1.41 ± 0.04 |

Start: CC(=O)C/C=C/N(C)C.[SiH4]

| product | barrier (eV) | reaction energy (eV) |
|---|---|---|
| CC(C/C=C/N(C)C)O[SiH3] | 1.57 ± 0.03 | -1.63 ± 0.03 |
| C=CCC(C)=O.CN(C)[SiH3] | 2.19 ± 0.03 | -0.67 ± 0.03 |